Isomers by computed energy, kcal/mol (gas phase, electronic energies; best shapes found; machine-learned potential)

OC1=[N+]([S-])CCO1 < OC1=NSOCC1 < O=CC/C(O)=N\S < O=C(CCO)N=S < OC1(N=S)CCO1
0.0, 1.2 ± 2.1, 2.2 ± 2.1, 22.3 ± 2.1, 37.9 ± 2.1

CC1(O)CCC/C1=N/O < C[C@@]1(O)CCC[C@@H]1N=O < C=C(O)CCC/C=N/O
0.0, 17.5 ± 0.6, 18.0 ± 0.6

CCOC1N=CC(=N)N1 < N[C@@]12C=N[C@@H](N1)OCC2 < [C-]#[N+]C(/N=C/N)OCC < CCOC1N=C=C(N)N1
0.0, 1.0 ± 0.6, 22.4 ± 0.6, 47.4 ± 0.6

C[C@@H]1SCC[C@H]1N < CCSC/C=C\N < CCSCCC=N
0.0, 15.2 ± 0.5, 16.2 ± 0.5

O=C=C1[SiH2]CCS1 < C=C[SiH2]C(=S)C=O < C1#CSCC[SiH2]O1
0.0, 24.8 ± 0.5, 29.1 ± 0.5

CNC1(F)C=CCCC1 < F[C@@]12CCCC[C@@H]1CN2 < C=CCCC/C(F)=N/C < CN1[C@@H]2CCCC[C@@]21F < C=CCC(F)(C=C)NC
0.0, 2.3 ± 0.6, 14.8 ± 0.6, 15.3 ± 0.6, 22.8 ± 0.6